Computed reactions and their energies (gas phase, electronic energies; products apart; closed-shell steps only; ±0.4 kcal/mol)

CCSC1CC1

| product | reaction energy (kcal/mol) |
|---|---|
| C/C=[S+]/[CH-]CC | 25.6 |
| C=CCSCC | -4.2 |
| C=C.SC1CC1 | 26.1 |
| C=C.CCC=S | 17.0 |
| C=C(C)SCC | -9.7 |
| CCCC1CS1 | -11.3 |